Isomers, calculated energies in kcal/mol (electronic energies, gas phase; best shapes found; machine-learned potential, ±0.7 kcal/mol)

C1=CC2=NCC=C2SC1  0.0
C=C[c-]1[s+]cccc1=N  26.0
C=C=C1SC=CC=C1N  27.1
C=C=C1SCC=CC1=N  32.0
CC#CSC/C=C\C#N  34.3
C=CC1C(=C)C(=S)C1=N  41.7
CC#CC(=N)/C=C\C=S  46.9
CC1=C2SCC=CC2=N1  56.7
C#C[C@]12SCC[C@H]1C2=N  58.7

COCC(B(O)O)C(=O)O  0.0
COCC(B(O)O)=C(O)O  13.5
COCC1B(O)OC1(O)O  33.2

O=C(O)[C@@H]1C=[N+]([O-])OC[C@@H]1O  0.0
O=C(O)[C@H](C[N+](=O)[O-])[C@@H]1CO1  3.8
O=C(O)[C@@H]1CN(O)O[C@]12CO2  6.3
O=C(O)[C@H](/C=[N+](\[O-])O)[C@@H]1CO1  17.0
[CH2-]/[O+]=C\C(C[N+](=O)[O-])C(=O)O  49.7

COCC1CC(O)=NC1=O  0.0
COCC(CC#N)C(=O)O  1.5
COCC1CC(=N)OC1=O  3.0
COCC(C=C=N)C(=O)O  27.9